Computed reactions, easiest found (gas phase, no zero-point energy; relative to separate molecules; products apart, ions in contact; closed-shell steps only; machine-learned potential)

COC1(OC)SCCC1(C)C

| product | barrier (kcal/mol) | reaction energy (kcal/mol) | kind |
|---|---|---|---|
| COC(OC)C(C)(C)CC=S | 69 ± 1 | 18 ± 1 |  |
| C=CC(C)(C)C(S)(OC)OC | 81 ± 2 | 23 ± 1 |  |
| C.C=O.CC1(C)CCSC1=O | 90 ± 1 | 1 ± 1 |  |
| C=C(C)CCSC(OC)OC | 105 ± 1 | 21 ± 1 |  |

Cl[C@@H]1[C@H]2CCC[C@]1(Cl)C2

| product | barrier (kcal/mol) | reaction energy (kcal/mol) | kind |
|---|---|---|---|
| C=CCCC/C(Cl)=C/Cl | 64 ± 2 | 17 ± 1 |  |

CC([O-])(F)F

| product | barrier (kcal/mol) | reaction energy (kcal/mol) | kind |
|---|---|---|---|
| C=C([O-])F.F | 12 ± 1 | 2 ± 1 | loss of hydrogen fluoride |
| [CH2-]C(O)(F)F | 57 ± 1 | 44 ± 1 | [1,3] hydrogen shift |

C=NOCC(=C)C(C)CNC

| product | barrier (kcal/mol) | reaction energy (kcal/mol) | kind |
|---|---|---|---|
| C=C(CCN=O)C(C)CNC | 40 ± 1 | 5 ± 1 | [3,3] sigmatropic shift |
| C=NC.C=NOC/C(C)=C/C | 54 ± 1 | 18 ± 1 |  |
| C=C(C=O)C(C)CNC.C=N | 67 ± 1 | -21 ± 1 |  |

O=C(ONO)SBr

| product | barrier (kcal/mol) | reaction energy (kcal/mol) | kind |
|---|---|---|---|
| N=O.O=C(O)SBr | 16 ± 1 | -4 ± 1 |  |
| O=C=O.ONSBr | 40 ± 1 | -40 ± 1 | loss of carbon dioxide |

CC(=O)SCCl.N/C=C1/[C@H]2C[C@@H]12

| product | barrier (kcal/mol) | reaction energy (kcal/mol) | kind |
|---|---|---|---|
| C[C@@](O)(N/C=C1/[C@H]2C[C@@H]12)SCCl | 36 ± 1 | -2 ± 1 | addition |
| C[C@H](O[C@@]1(C=N)[C@@H]2C[C@@H]21)SCCl | 49 ± 1 | -6 ± 1 | addition |
| C[C@H](O[C@@H](N)C1=C2C[C@@H]21)SCCl | 57 ± 1 | 25 ± 1 | addition |

CC[C@@H](C)[C@@](C)([SiH3])OO

| product | barrier (kcal/mol) | reaction energy (kcal/mol) | kind |
|---|---|---|---|
| CCC(C)C(C)=O.O[SiH3] | 26 ± 1 | -86 ± 1 |  |
| C/C=C/C.CC(=O)[SiH3].O | 51 ± 2 | -33 ± 1 |  |
| CCC(C)C(C)=[SiH2].OO | 71 ± 1 | 35 ± 1 |  |

CCSC(N)(N)Br

| product | barrier (kcal/mol) | reaction energy (kcal/mol) | kind |
|---|---|---|---|
| CCSC(N)=[NH2+].[Br-] | 8 ± 1 | -13 ± 1 | dissociation |
| Br.CCSC(=N)N | 51 ± 1 | 7 ± 1 | loss of hydrogen bromide |